Partners for N#C/C=C/[SiH3]: lowest calculated barriers found (electronic energies, gas phase; relative to separate molecules; closed-shell steps only; machine-learned potential, ±0.5 kcal/mol)

| partner | products | barrier (kcal/mol) | reaction energy (kcal/mol) |
|---|---|---|---|
| methylborane | CB/N=C\C=C\[SiH3] | 5.8 | -41.6 |
| isoprene | CC1=CC[C@@H](C#N)[C@H]([SiH3])C1 | 18.9 | -42.1 |
| aniline | N#C[C@@H]1[C@@H]([SiH3])[C@H]2C=C[C@]1(N)C=C2 | 25.9 | +5.9 |
| hydrogen chloride | N=C=CC([SiH3])Cl | 39.9 | +10.0 |
| methanethiol | CSC([SiH3])CC#N | 47.4 | -21.7 |
| hydrogen cyanide | N#CC([SiH3])C=C=N | 60.7 | -1.5 |